Computed reactions, easiest found (gas phase, no zero-point energy; closed-shell steps only; from a machine-learned potential)

**C#CC(=C)CC**

| product | reaction energy (kJ/mol) | barrier (kJ/mol) | kind |
|---|---|---|---|
| C#CC1(C)CC1 | +31 ± 1 | 328 ± 8 |  |